Calculated reactions, lowest barriers found (gas phase, no zero-point energy; machine-learned potential)

reaction, barrier, reaction energy (kcal/mol)
C#CC1(Cl)N=COC1(C)C>>C#CC1=NC(Cl)OC1(C)C  35.4 ± 0.7  -1.9 ± 0.7
C#CC1(Cl)N=COC1(C)C>>CC1(C)OC=NC12C=C2Cl  48.6 ± 2.1  11.2 ± 0.7
C#CC1(Cl)N=COC1(C)C>>C=C=C(Cl)/N=C\OC(=C)C  57.0 ± 0.7  25.8 ± 0.7
C#CC1(Cl)N=COC1(C)C>>C#CC(Cl)(/N=C\O)C(=C)C  62.4 ± 0.7  15.2 ± 0.7
C#CC1(Cl)N=COC1(C)C>>C#C[C@@]1(C)N=CO[C@@]1(C)Cl  65.1 ± 0.7  -1.3 ± 0.7
C#CC1(Cl)N=COC1(C)C>>C#CC(Cl)(NC=O)C(=C)C  74.2 ± 0.7  7.7 ± 0.7